Loss of methane, calculated (electronic energies, gas phase; reactants and products apart; closed-shell steps only; from a machine-learned potential)

reaction energy, barrier in kcal/mol
C[SiH2]/C(S)=C/SC>>C.C[SiH2]C(=S)C=S  19.9 ± 0.5  59.8 ± 0.5
C[C@H]1C[C@@H](N)[C@@H](CN)/C1=C/N>>C.N=CC1=CC[C@@H](N)[C@H]1CN  14.9 ± 0.8  68.3 ± 0.8
COC(=N)OC.OC(F)OCF>>C.COC(=N)O.O=C(F)OCF  -13.0 ± 0.8  81.0 ± 0.8
CC(C)C(C)(O)OS>>C.CC(C)C(=O)OS  -0.4 ± 0.6  81.4 ± 0.6
CC(=C=O)C(C)(O)CN>>C.CC(=C=O)C(=O)CN  3.9 ± 0.6  85.8 ± 0.7
C[C@H](S)[C@H](C)Br>>C.CC(Br)C=S  21.5 ± 0.4  87.1 ± 0.4
C=CC(F)C(=N)C(C)(C)O>>C.C=CC(F)C(=N)C(C)=O  8.4 ± 0.7  87.7 ± 0.7
CN[C@](C)(N)[C@@H](Br)COC>>C.CNC(=N)C(Br)COC  6.0 ± 0.7  87.9 ± 0.7
CC(=O)NCOC(=O)OCCO>>C.O=C=NCOC(=O)OCCO  18.5 ± 0.8  88.1 ± 0.8
CSCOC(=O)OCNC(C)=O>>C.CSCOC(=O)OCN=C=O  20.1 ± 0.8  89.1 ± 0.8
COC(=O)OCCC(C)=O>>C.COC(=O)OCC=C=O  26.1 ± 0.4  91.1 ± 0.4
C=CCC(=O)C(C)(C)O>>C.C=CCC(=O)C(C)=O  13.1 ± 0.4  91.3 ± 0.4
COCOC(=O)OCC(C)=O>>C.COCOC(=O)OC=C=O  36.9 ± 0.4  93.7 ± 0.4
CC(=O)COC(=O)OCC(C)=O>>C.CC(=O)COC(=O)OC=C=O  38.0 ± 0.5  95.9 ± 0.5
CC(=O)COC(=O)OCCO>>C.O=C=COC(=O)OCCO  36.0 ± 0.4  97.4 ± 0.5